Isomers, calculated energies in kcal/mol (gas phase, no zero-point energy; best shapes found; machine-learned potential)

C=C1CN=C(CC)C1  0.0
C#CCC/N=C/CC  34.9 ± 0.6
C=C=CC(CC)N=C  37.4 ± 0.6

C/C=C1/C(=C/C)C=C(S)C1F  0.0
CC=C=C(F)[C@@H]1S[C@@H]1/C=C\C  38.8 ± 0.8
CC=C=CC(S)C(F)=C=CC  54.1 ± 0.8

COC1(C)COCCC1=O  0.0
COC1(C)COCC=C1O  8.1 ± 0.4
C=CC(=O)C(C)(CO)OC  11.3 ± 0.4
CO/C(C)=C\OCCC=O  22.5 ± 0.4
C=COCC(C)(C=O)OC  23.3 ± 0.4
COC1(C)C[OH+][CH-]CC1=O  80.1 ± 0.4

N=C1NC(S)(CO)CO1  0.0
N=C1OC[C@@](N)(S)[C@@H]1O  0.8 ± 0.6
N#COCC(N)(S)CO  24.2 ± 0.6
N#COCC([NH3+])([S-])CO  39.9 ± 0.6

CC(C)=C(C)[C@@]1(C)S[C@H]1C  0.0
C=CS/C(C)=C(/C)C(C)C  9.2 ± 0.7
C=C([C-](C)/[S+]=C\C)C(C)C  37.5 ± 0.7

C1CC2(C1)CNSN2  0.0
NCC1(N=S)CCC1  17.3 ± 2.1
[NH2+]=CC1(N[S-])CCC1  22.1 ± 2.1

C/C=C(/C)COC=O  0.0
CC1=COCC1(C)O  5.2 ± 0.4
C/C=C\OCC(C)=O  15.4 ± 0.4
C[C@H](C=O)[C@@]1(C)CO1  20.8 ± 0.4
C[C@@H]1[C@@H]2OC[C@@]1(C)O2  22.8 ± 0.4

C=CC(=[NH2+])/C([S-])=C/CC=O  0.0
C=C=C(N)C(=S)CCC=O  5.9 ± 0.7
C=C=C(N)C1(S)CC=CO1  13.1 ± 0.7
C=C=C(N)C(=S)C/C=C/O  14.7 ± 0.7
C=CC(=[NH2+])C(=S)C/C=C\[O-]  15.8 ± 2.1
C=C1C(N)=C2CCC1OS2  25.0 ± 0.7

CC(C)C1(S)CC(C)(C)SO1  0.0
CC(C)C(=S)CC(C)(C)SO  6.2 ± 0.8
CC(C)=C(S)CC(C)(C)SO  9.4 ± 0.8

C=NC(CF)OC=O  0.0
C/N=C\C(F)OC=O  2.5 ± 0.6
C=N[C@@H]1OCO[C@@H]1F  9.2 ± 0.6
C=NC(=O)C(F)OC  10.5 ± 0.6
C=N/C(=C/F)OCO  25.5 ± 0.6